Easiest reactions found, calculated (gas phase, no zero-point energy; closed-shell steps only; from a machine-learned potential, ±0.03 eV)

reactant: C/C(=N\O)C1(C)CCC1
product: C/C(=[NH+]\[O-])C1(C)CCC1
reaction energy: 0.47 eV
barrier: 2.39 eV

reactant: C/C(=N\O)C1(C)CCC1
product: CC(N=O)C1(C)CCC1
reaction energy: 0.80 eV
barrier: 3.64 eV